Calculated relative energies of isomers, eV (electronic energies, gas phase; best shapes found; ±0.02 eV)

isomer,energy
CC(C)[C@H]1[C@H](C)P1C,0.00
C/P=C(/C)CC(C)C,0.09
C=PC(CC)C(C)C,0.36